Easiest reactions found, calculated (gas phase, no zero-point energy; relative to the pair in contact; products in contact)

Start: C/C=C\C(F)(F)F.[F-]

| product | barrier (kcal/mol) | reaction energy (kcal/mol) | kind |
|---|---|---|---|
| F.[CH2-]/C=C\C(F)(F)F | 4.8 ± 0.6 | 1.9 ± 0.6 | hydrogen transfer between molecules |
| C#CC.F.F[C-](F)F | 61.2 ± 0.6 | 50.0 ± 0.6 | loss of hydrogen fluoride |
| C.F.[C-]#CC(F)(F)F | 70.1 ± 0.6 | 20.0 ± 0.6 | loss of hydrogen fluoride |
| C/C=C/F.F[C-](F)F | 73.4 ± 0.6 | 36.5 ± 0.6 | substitution at carbon |

Start: C#CC(=C)C.[F-]

| product | barrier (kcal/mol) | reaction energy (kcal/mol) | kind |
|---|---|---|---|
| F.[C-]#CC(=C)C | 8.1 ± 0.4 | -13.2 ± 0.4 | hydrogen transfer between molecules |
| [CH-]=C(F)C(=C)C | 11.9 ± 0.4 | 4.0 ± 0.4 | addition |
| C=C(C)/[C-]=C\F | 12.1 ± 0.4 | 4.2 ± 0.4 | addition |
| C=C=C.F.[C-]#C | 54.7 ± 0.4 | 45.3 ± 0.5 | loss of hydrogen fluoride |
| C#C.C#CC.[F-] | 63.6 ± 0.4 | 20.5 ± 0.4 | loss of acetylene |
| CF.[CH-]=C=C=C | 86.1 ± 0.4 | 38.8 ± 0.4 | substitution at carbon |

Start: C/C=C\c1ccco1.[F-]

| product | barrier (kcal/mol) | reaction energy (kcal/mol) | kind |
|---|---|---|---|
| C=C[CH-]c1ccco1.F | 4.2 ± 0.6 | 1.0 ± 0.6 | hydrogen transfer between molecules |
| CC(F)C=C=C/C=C\[O-] | 24.9 ± 0.6 | 11.3 ± 0.7 |  |
| CC=C=C=C/C=C\[O-].F | 25.8 ± 0.7 | 17.7 ± 0.7 |  |
| C/C=C\C#C/C=C\[O-].F | 26.6 ± 0.6 | 7.4 ± 0.7 |  |
| C\C=C/C(F)=C\C=C/[O-] | 41.4 ± 0.6 | -2.5 ± 0.7 |  |

Start: C=C(C)CC(C)=O.[F-]

| product | barrier (kcal/mol) | reaction energy (kcal/mol) | kind |
|---|---|---|---|
| C=C(C)/C=C(/C)[O-].F | 1.4 ± 0.6 | -5.2 ± 0.6 | hydrogen transfer between molecules |
| C=C(C)CC(=C)[O-].F | 4.7 ± 0.6 | 1.8 ± 0.6 | hydrogen transfer between molecules |
| C=C(C)F.C=C(C)[O-] | 46.0 ± 0.6 | 20.9 ± 0.6 | substitution at carbon |
| C#CC.C=C(C)[O-].F | 50.9 ± 0.6 | 38.9 ± 0.6 | loss of hydrogen fluoride |
| C=C(C)CF.C[C-]=O | 67.5 ± 0.6 | 56.6 ± 0.6 | substitution at carbon |
| C.C=C(F)/C=C(\C)[O-] | 73.9 ± 0.6 | 13.1 ± 0.6 |  |

Start: C/C=C/C(C)=O.[F-]

| product | barrier (kcal/mol) | reaction energy (kcal/mol) | kind |
|---|---|---|---|
| C=C/C=C(\C)[O-].F | 0.4 ± 0.5 | -6.2 ± 0.5 | hydrogen transfer between molecules |
| C=C([O-])/C=C/C.F | 1.1 ± 0.5 | -0.3 ± 0.5 | hydrogen transfer between molecules |

Start: C/C=C/C#N.[F-]

| product | barrier (kcal/mol) | reaction energy (kcal/mol) | kind |
|---|---|---|---|
| CC(F)[CH-]C#N | 4.0 ± 0.4 | 0.8 ± 0.4 | addition |
| C/C=C/F.[C-]#N | 39.7 ± 0.5 | 11.6 ± 0.4 | substitution at carbon |
| CF.[CH-]=CC#N | 57.8 ± 0.4 | 45.2 ± 0.4 | substitution at carbon |

Start: C=C(C)[N+](=O)[O-].[O-]O

| product | barrier (kcal/mol) | reaction energy (kcal/mol) | kind |
|---|---|---|---|
| CC(COO)=[N+]([O-])[O-] | 6.2 ± 0.6 | -27.5 ± 0.6 | addition |
| C=C(C)OO.O=N[O-] | 7.2 ± 0.6 | -36.6 ± 0.6 | substitution at carbon |

Start: C=CC.[O-]O

| product | barrier (kcal/mol) | reaction energy (kcal/mol) | kind |
|---|---|---|---|
| C=C[CH2-].OO | 5.8 ± 0.2 | 0.1 ± 0.2 | hydrogen transfer between molecules |